Computed reactions, easiest found (gas phase, electronic energies; products apart; ±0.8 kcal/mol)

From O=C(O)/C=C\C=C\OC(F)(F)F
1. O=C(O)[C@H]1C=C[C@H]1OC(F)(F)F; barrier 40.0 kcal/mol   ΔE 13.5 kcal/mol  (ring closure (ring of 4))
2. O=C=C/C=C\C(O)OC(F)(F)F; barrier 48.2 kcal/mol   ΔE 20.9 kcal/mol  ([1,5] shift of a group)
3. C=C/C=C/OC(F)(F)F.O=C=O; barrier 69.5 kcal/mol   ΔE -2.7 kcal/mol  (loss of carbon dioxide)
4. O=C1C=CC(COC(F)(F)F)O1; barrier 70.2 kcal/mol   ΔE -5.8 kcal/mol
5. O.O=C=CC=C=COC(F)(F)F; barrier 73.3 kcal/mol   ΔE 54.6 kcal/mol  (loss of water)
6. O.O=C=C=C/C=C/OC(F)(F)F; barrier 84.2 kcal/mol   ΔE 52.1 kcal/mol  (loss of water)